Computed reactions, easiest found (electronic energies, gas phase; products apart; ±0.03 eV)

{
 "reactant": "C=C(N)CO/C=C/N(C)C",
 "reactions_ev": [
  {
   "product": "C=C(N)CC(C=O)N(C)C",
   "barrier": 1.37,
   "reaction_energy": -0.75,
   "type": "[3,3] sigmatropic shift"
  },
  {
   "product": "CN(C)/C=C/OCC1CN1",
   "barrier": 3.58,
   "reaction_energy": 0.77
  },
  {
   "product": "C=C=N.CO/C=C/N(C)C",
   "barrier": 4.42,
   "reaction_energy": 1.36
  }
 ]
}